Easiest reactions found, calculated (electronic energies, gas phase; products in contact; closed-shell steps only; machine-learned potential, ±3 kJ/mol)

Reactions of CC[N+](C)(C)CC(N)=O

| product | reaction energy (kJ/mol) | barrier (kJ/mol) | kind |
|---|---|---|---|
| CC[N+](C)(C)CC(=N)O | +57 | 220 | [1,3] hydrogen shift |
| CCOC(=[NH2+])CN(C)C | +64 | 227 | [1,4] shift of a group |
| CCN(C)CC(=[NH2+])OC | +78 | 254 | [1,4] shift of a group |
| CC[N+](C)(C)/C=C(/N)O | +84 | 279 | [1,3] hydrogen shift |
| CC[NH2+]C(=O)CN(C)C | +98 | 317 | [1,4] shift of a group |
| CCN(C)C.[NH2+]=C1CO1 | +308 | 324 |  |
| CC[N+](C)(C)C(=O)CN | +86 | 333 |  |
| CCN(C)CC(=O)[NH2+]C | +106 | 337 | [1,4] shift of a group |

* * *

Reactions of CC[N+](C)(C)COC

| product | reaction energy (kJ/mol) | barrier (kJ/mol) | kind |
|---|---|---|---|
| C=[N+](C)C.CCOC | +64 | 256 |  |
| C=[N+](C)CC.COC | +63 | 279 |  |
| C=C.COC[NH+](C)C | +81 | 294 | loss of ethylene |
| CC.COC=[N+](C)C | +14 | 346 | loss of ethane |
| C.C/C=[N+](/C)COC | +48 | 402 | loss of methane |
| CC[N+](C)(CC)CO | -39 | 468 |  |

* * *

Reactions of C#CC[N+](C)(C)CC

| product | reaction energy (kJ/mol) | barrier (kJ/mol) | kind |
|---|---|---|---|
| C=C=C.CC=[N+](C)C | +30 | 216 |  |
| C=C=C.C=[N+](C)CC | +57 | 227 |  |
| C#CC[NH+](C)C.C=C | +82 | 303 | loss of ethylene |
| C=C1CCC[N+]1(C)C | -134 | 352 |  |
| C=C1C[N+](C)(CC)C1 | -57 | 408 |  |